Easiest reactions found, calculated (electronic energies, gas phase; relative to the pair in contact; products in contact; ±3 kJ/mol)

reaction, barrier, reaction energy (kJ/mol)
C=C/C=C\COC.C=[N+]([O-])[O-]>>C=[C-]/C=C\COC.C[N+](=O)[O-]  124  113
C=[N+]([O-])[O-].CO/C=C/C#N>>C=[N+]([O-])OC.N#C/C=C/[O-]  99  10